Computed reactions, easiest found (gas phase, no zero-point energy; products apart; closed-shell steps only; from a machine-learned potential)

Clc1ccc(C2=NNCC2)cc1

| product | barrier (kJ/mol) | reaction energy (kJ/mol) |
|---|---|---|
| Clc1ccc([C-]2CCN=[NH+]2)cc1 | 274 ± 4 | 98 ± 4 |
| C=[NH+][N-]C(=C)c1ccc(Cl)cc1 | 284 ± 4 | 164 ± 4 |
| ClC1=CC/C(=C2/CCN=N2)C=C1 | 431 ± 4 | 133 ± 4 |

OCCC1=NNCC1

| product | barrier (kJ/mol) | reaction energy (kJ/mol) |
|---|---|---|
| C=C1CCNN1.C=O | 181 ± 2 | 149 ± 2 |
| OCCC1=CC[NH2+][N-]1 | 263 ± 2 | 168 ± 2 |
| C=[NH+][N-]C(=C)CCO | 293 ± 2 | 173 ± 2 |
| C=CC1=NNCC1.O | 295 ± 2 | 46 ± 2 |
| OCC[C-]1CCN=[NH+]1 | 298 ± 2 | 115 ± 2 |
| OC/C=C1\CCNN1 | 323 ± 2 | 69 ± 2 |
| C=O.CC1=NNCC1 | 408 ± 2 | 88 ± 2 |

NCC1=NNCC1

| product | barrier (kJ/mol) | reaction energy (kJ/mol) |
|---|---|---|
| NCC1=CC[NH2+][N-]1 | 249 ± 2 | 162 ± 2 |
| NC[C-]1CCN=[NH+]1 | 283 ± 2 | 104 ± 2 |
| C1CC2(CN2)NN1 | 299 ± 2 | 116 ± 2 |
| N/C=C1\CCNN1 | 308 ± 2 | 49 ± 2 |
| C=CC(CN)N=N | 353 ± 2 | 98 ± 2 |

COC(=O)C1=NNCC1

| product | barrier (kJ/mol) | reaction energy (kJ/mol) |
|---|---|---|
| COC(=O)C1C[CH-][NH+]=N1 | 244 ± 3 | 107 ± 3 |
| COC(=O)C1=CC[NH2+][N-]1 | 256 ± 3 | 170 ± 3 |
| CO/C([O-])=C1/CCN=[NH+]1 | 268 ± 3 | 68 ± 3 |
| C=[NH+][N-]C(=C)C(=O)OC | 286 ± 3 | 145 ± 3 |
| C/C=C(\N=N)C(=O)OC | 333 ± 3 | 92 ± 3 |
| C=CC(N=N)C(=O)OC | 339 ± 3 | 111 ± 3 |
| CO/C(O)=C1/CCN=N1 | 398 ± 3 | 103 ± 3 |
| CO/C([O-])=C1/CC=[NH+]N1 | 418 ± 3 | 232 ± 9 |
| CO.O=C=C1CCN=N1 | 431 ± 3 | 190 ± 3 |
| C=O.O[C]C1=NNCC1 | 432 ± 3 | 351 ± 3 |

O=[N+]([O-])C1=NNCC1

| product | barrier (kJ/mol) | reaction energy (kJ/mol) |
|---|---|---|
| O=NOC1=NNCC1 | 240 ± 2 | -12 ± 2 |
| [O-]N(O)C1=CC[NH+]=N1 | 259 ± 9 | 186 ± 9 |
| [O-]/[N+](O)=C1/CCN=N1 | 390 ± 2 | 50 ± 2 |

CCC1=NNCC1

| product | barrier (kJ/mol) | reaction energy (kJ/mol) |
|---|---|---|
| CCC1C[CH-][NH+]=N1 | 246 ± 2 | 110 ± 2 |
| CCC1=CC[NH2+][N-]1 | 250 ± 2 | 164 ± 2 |
| C=[NH+][N-]C(=C)CC | 274 ± 2 | 159 ± 2 |
| CCC1=[NH+][N-]CC1 | 282 ± 2 | 111 ± 2 |
| CC[C-]1CCN=[NH+]1 | 282 ± 2 | 112 ± 2 |
| C/C=C1/CCNN1 | 336 ± 2 | 54 ± 2 |
| C/C=C(/CC)N=N | 359 ± 2 | 77 ± 2 |
| C=C.[C]1CCNN1 | 365 ± 2 | 285 ± 2 |
| CCC1CCN=N1 | 464 ± 9 | 15 ± 2 |